Lowest calculated barriers found (electronic energies, gas phase; ±3 kJ/mol)

Reactions of C[C@@H]1CCN[C@@]1(N)NC#N
→ C[C@@H]1CCN[C@@]1([NH3+])N=C=[N-]: activation energy 155 kJ/mol, energy change 106 kJ/mol  ([1,3] hydrogen shift)
→ C[C@@H]1CCN[C@@]1(N)N=C=N: activation energy 358 kJ/mol, energy change 23 kJ/mol
→ C[C@@H]1C[C@@H]2N[C@@]1(N)NC2=N: activation energy 390 kJ/mol, energy change -33 kJ/mol